Isomers by computed energy, kcal/mol (gas phase, no zero-point energy; best shapes found; ±0.7 kcal/mol)

| isomer | energy |
|---|---|
| C/C=C/c1cccc(S)c1 | 0.0 |
| C=CCc1cccc(S)c1 | 4.4 |
| C=CCC1=CC(=S)CC=C1 | 26.7 |
| C=CCC1=CC=CC(=S)C1 | 27.0 |
| C=C/C=C1\C=C(S)C=CC1 | 29.7 |
| SC1=C[C@@H]2C=C3C[C@@H](C2)[C@@H]13 | 66.0 |
| S[C@@]12C=C[C@H]3C(=C1)C[C@H]3C2 | 67.3 |
| SC12C=CCC(=C1)CC=C2 | 68.9 |